Calculated start, saddle point and product (electronic energies, gas phase; from a machine-learned potential, ±0.6 kcal/mol)

NC(P)C(F)(F)N=O → N=CP.ON=C(F)F

Reactant (Å):
N 1.24 -0.98 -0.09
C 0.13 -0.31 0.57
P 0.88 0.97 1.71
C -0.90 0.24 -0.40
F -0.37 1.11 -1.27
F -1.92 0.84 0.23
N -1.54 -0.91 -1.14
O -1.07 -1.08 -2.23
H 0.96 -1.84 -0.53
H 1.66 -0.39 -0.79
H -0.39 -1.03 1.21
H -0.25 1.81 1.82
H 1.45 1.74 0.67

Transition state (Å), 33.8 kcal/mol above it:
N 1.16 -1.03 -0.23
C 0.41 -0.52 0.73
P 0.97 0.89 1.75
C -1.20 0.46 -0.65
F -0.38 1.25 -1.32
F -2.02 1.18 0.09
N -1.50 -0.76 -0.95
O -0.69 -1.31 -1.83
H 0.58 -1.56 -0.95
H 1.83 -0.40 -0.65
H -0.32 -1.18 1.16
H -0.31 1.47 1.92
H 1.36 1.71 0.68

Product (Å), at 1.4 kcal/mol:
N 1.48 -0.09 0.01
C 0.89 0.11 1.12
P 1.64 0.29 2.78
C -2.52 -0.39 -1.84
F -2.68 -0.77 -3.08
F -3.66 -0.15 -1.26
N -1.43 -0.25 -1.22
O -0.34 -0.56 -2.02
H 0.40 -0.41 -1.40
H 2.50 -0.06 0.10
H -0.20 0.08 1.10
H 0.99 1.50 3.10
H 2.83 0.91 2.34

Changing bonds at start, saddle and product (Å; atoms numbered as listed): N1–H9 1.01, 1.07, 1.81; C2–C4 1.52, 2.34, 4.54; O8–H9 2.75, 1.56, 0.98